Loss of hydrogen bromide: 15 computed examples (gas phase, electronic energies; closed-shell steps only; machine-learned potential)

(barrier; eV)
C=CCC(Br)COC>>Br.C=CC/C=C\OC  2.42 ± 0.02
COC(=O)CC(Br)C(C)(C)C>>Br.COC(=O)/C=C/C(C)(C)C  2.14 ± 0.03
SCCBr>>Br.CC=S  2.75 ± 0.01
C[C@@H]1C[C@]1([SiH3])Br>>Br.CC1CC1=[SiH2]  3.08 ± 0.09
CC#CC(Br)CCC(=O)O>>Br.CC#C/C=C/CC(=O)O  2.30 ± 0.03
CC(Br)CO>>Br.CC1CO1  2.48 ± 0.02
CC#CC(Br)CCC#N>>Br.C=C=C=CCCC#N  2.32 ± 0.03
COCC(Br)COC(F)(F)F>>Br.COC/C=C/OC(F)(F)F  2.85 ± 0.03
CC(Br)CN>>Br.C=CCN  2.24 ± 0.02
C#CC(Br)CCN>>Br.C#C/C=C/CN  2.24 ± 0.02
CC(=O)NCC(O)Br>>Br.CC(=O)NCC=O  1.53 ± 0.03
C[Si](C)(C)CC(Br)C(F)F>>Br.C[Si](C)(C)/C=C\C(F)F  2.51 ± 0.03
NCCC(Br)C(F)(F)F>>Br.NC/C=C/C(F)(F)F  2.73 ± 0.03
OCCCC(O)Br>>Br.O/C=C\CCO  1.84 ± 0.02
COC(Br)CCF>>Br.CO/C=C/CF  1.76 ± 0.02